Calculated start, saddle point and product (gas phase, no zero-point energy; from a machine-learned potential, ±2 kJ/mol)

C=C(CS)C(C)(O)P → C[C@]1([C@](C)(O)P)CS1

19
reactant, positions in Å
C 1.35 0.97 -0.99
C 0.61 0.18 -0.21
C 1.23 -1.06 0.38
S 1.02 -2.55 -0.66
C -0.83 0.51 0.14
C -1.76 -0.70 0.03
O -1.32 1.56 -0.68
P -1.00 1.24 1.86
H 0.94 1.88 -1.42
H 2.38 0.73 -1.20
H 2.30 -0.90 0.54
H 0.79 -1.33 1.33
H 1.65 -2.06 -1.73
H -2.77 -0.39 0.29
H -1.46 -1.51 0.70
H -1.75 -1.09 -0.98
H -1.32 1.24 -1.59
H 0.06 2.17 1.73
H -0.19 0.29 2.53

19
transition state, 199 kJ/mol above the reactant
C 1.41 0.75 -1.04
C 0.61 0.06 -0.12
C 1.21 -1.20 0.36
S 1.01 -2.15 -1.23
C -0.83 0.38 0.10
C -1.75 -0.80 0.34
O -1.34 1.23 -0.91
P -0.87 1.47 1.65
H 0.99 1.59 -1.59
H 2.47 0.77 -0.85
H 2.25 -1.10 0.63
H 0.65 -1.70 1.14
H 1.36 -0.42 -1.69
H -2.76 -0.43 0.51
H -1.45 -1.39 1.21
H -1.74 -1.46 -0.52
H -1.44 0.70 -1.71
H 0.23 2.29 1.31
H -0.09 0.61 2.46

19
product, -14 kJ/mol relative to the reactant
C 1.48 0.83 -1.00
C 0.60 -0.24 -0.36
C 1.25 -1.24 0.51
S 0.79 -1.92 -1.11
C -0.83 0.21 -0.02
C -1.77 -0.92 0.38
O -1.38 0.91 -1.14
P -0.87 1.47 1.37
H 0.95 1.78 -1.03
H 2.40 0.96 -0.43
H 2.31 -1.14 0.67
H 0.70 -1.65 1.34
H 1.74 0.56 -2.01
H -2.73 -0.48 0.66
H -1.40 -1.50 1.22
H -1.92 -1.59 -0.46
H -1.50 0.27 -1.85
H 0.27 2.21 1.01
H -0.16 0.67 2.29

Bond lengths, start to saddle to product (Å; atoms in order): S4–H13 1.34, 1.82, 2.81; C1–H13 3.13, 1.34, 1.09; C2–S4 2.79, 2.50, 1.85